Loss of methanethiol, calculated barrier (electronic energies, gas phase; closed-shell steps only)

barrier in kJ/mol
C=CC(O)(SC)C(C)=O → C=CC(=O)C(C)=O.CS: 197 ± 3
CSC(O)(C=S)C(=O)F → CS.O=C(F)C(=O)C=S: 215 ± 3
CSN1CCN=N1 → C1=NN=NC1.CS: 238 ± 2
C/N=C/C(C)(C)SC → C=C(C)/C=N/C.CS: 254 ± 9
COC(S)COCCN → CS.NCCOCC=O: 328 ± 3
N=C(O)CS → CS.N=C=O: 355 ± 1